[3+2] cycloaddition, calculated barrier and reaction energy (gas phase, electronic energies; relative to the pair in contact; closed-shell steps only; from a machine-learned potential, ±0.8 kcal/mol)

barrier, reaction energy in kcal/mol
FC(F)(F)c1ccc[nH]1.[N-]=[N+]=[N-]>>FC(F)(F)[C@]12N=N[N-][C@H]1C=CN2  46  +22
CC(=O)Cc1ccc[nH]1.[N-]=[N+]=[N-]>>CC(=O)C[C@]12[N-]N=N[C@H]1C=CN2  47  +18
[N-]=[N+]=[N-].c1cc[nH]c1>>C1=C[C@H]2N=N[N-][C@H]2N1  54  +31
NCc1ccc[nH]1.[N-]=[N+]=[N-]>>NCC1=C[C@H]2[N-]N=N[C@H]2N1  56  +32